Computed reactions, easiest found (electronic energies, gas phase; ±0.7 kcal/mol)

OC1([BH2-][O+]2CP2CF)CN1

| product | barrier (kcal/mol) | reaction energy (kcal/mol) |
|---|---|---|
| FCP1C[OH+]C2([BH2-]O1)CN2 | 37.4 | -9.2 |
| CP(CF)OBC1(O)CN1 | 43.4 | -66.5 |